Calculated reactions, lowest barriers found (electronic energies, gas phase; relative to the pair in contact; products in contact; closed-shell steps only; from a machine-learned potential, ±0.6 kcal/mol)

**C=CCC(=O)Cl.[Br-]**

| product | barrier (kcal/mol) | reaction energy (kcal/mol) | kind |
|---|---|---|---|
| C=CCC(=O)Br.[Cl-] | 12.7 | 8.8 | substitution at carbon |
| C=CCBr.[C-]#[O+].[Cl-] | 41.9 | 16.2 | loss of chloride |

---

**CCCC(=O)Cl.[Br-]**

| product | barrier (kcal/mol) | reaction energy (kcal/mol) | kind |
|---|---|---|---|
| CCCC(=O)Br.[Cl-] | 12.1 | 5.2 | substitution at carbon |
| CCC=C=O.Cl.[Br-] | 33.8 | 16.0 | loss of hydrogen chloride |
| CCCBr.[C-]#[O+].[Cl-] | 40.9 | 14.3 | loss of chloride |
| C=C.C=C(O)Cl.[Br-] | 72.0 | 30.1 | loss of ethylene |
| C=C=O.CCBr.[Cl-] | 76.1 | 29.7 | loss of chloride |

---

**N#CCC(=O)Cl.[Br-]**

| product | barrier (kcal/mol) | reaction energy (kcal/mol) | kind |
|---|---|---|---|
| N#CCC(=O)Br.[Cl-] | 10.5 | 5.9 | substitution at carbon |
| Br.N#C/C=C(/[O-])Cl | 16.6 | 15.6 | hydrogen transfer between molecules |
| N#CCBr.[C-]#[O+].[Cl-] | 44.9 | 16.8 | loss of chloride |
| O=C(Cl)CBr.[C-]#N | 45.5 | 41.7 | substitution at carbon |
| C=C=O.N#CBr.[Cl-] | 61.4 | 36.7 | loss of chloride |

---

**O=C(Cl)Cc1cccs1.[Br-]**

| product | barrier (kcal/mol) | reaction energy (kcal/mol) | kind |
|---|---|---|---|
| O=C(Cl)C/C(Br)=C\C=C/[S-] | 62.3 | 40.2 |  |
| Brc1cccs1.C=C=O.[Cl-] | 71.5 | 40.2 | loss of chloride |

---

**O=C(Cl)CBr.[Cl-]**

| product | barrier (kcal/mol) | reaction energy (kcal/mol) | kind |
|---|---|---|---|
| O=C(Cl)CCl.[Br-] | 6.6 | -4.9 | substitution at carbon |

---

**O=C(Cl)Cc1ccco1.[Cl-]**

| product | barrier (kcal/mol) | reaction energy (kcal/mol) | kind |
|---|---|---|---|
| Cl.[O-]/C(Cl)=C\c1ccco1 | 5.5 | 5.2 | hydrogen transfer between molecules |
| O=C(Cl)C/C(Cl)=C\C=C/[O-] | 49.0 | 21.8 |  |
| O=C(CCl)c1ccco1.[Cl-] | 57.4 | 4.5 |  |
| C=C=O.Clc1ccco1.[Cl-] | 59.2 | 27.5 | loss of ketene |

---

**O=C(O)CC(=O)Cl.[Cl-]**

| product | barrier (kcal/mol) | reaction energy (kcal/mol) | kind |
|---|---|---|---|
| Cl.O=C(Cl)/C=C(/[O-])O | 8.0 | 7.6 | hydrogen transfer between molecules |

---

**NC(=O)CC(=O)Cl.[Cl-]**

| product | barrier (kcal/mol) | reaction energy (kcal/mol) | kind |
|---|---|---|---|
| C=C=O.NC(=O)Cl.[Cl-] | 48.3 | 25.5 | loss of ketene |
| NC(=O)CCl.[C-]#[O+].[Cl-] | 50.5 | 11.5 | loss of carbon monoxide |
| C=C=O.Cl.N=C=O.[Cl-] | 55.1 | 29.1 |  |